Isomers, calculated energies in eV (electronic energies, gas phase; best shapes found)

N=C(/N=C/C=O)ON < N=C(N=C=CO)ON < NOC1(N)N=C1C=O
0.00, 1.03 ± 0.02, 1.31 ± 0.02

O=C1CN[C@H]2C[C@@H]1[C@H]2Cl < C=CNCC(=O)/C=C\Cl < C=C(/C=C\Cl)OCC=N < Cl[C@@H]1C=C2CN[C@H]1CO2
0.00, 0.56 ± 0.03, 1.13 ± 0.03, 2.65 ± 0.03

CCC(CN)C(C)=S < CC(=S)CCCCN < C[C@@]1(S)CC[C@@H]1CN
0.00, 0.10 ± 0.02, 0.29 ± 0.02

C=C1CC[Si](C)(CC)O1 < CC[Si]1(C)CCC(=O)C1 < CC[Si]1(C)C=C(O)CC1 < CC[Si]1(C)CC=C(O)C1 < CC[Si](C)(C=C=O)CC < CC[Si@@]1(C)C[C@@]2(O)C[C@H]21 < C/C=[Si](/C)CCC(C)=O < C=[Si](CC)CCC(C)=O
0.00, 0.61 ± 0.03, 0.85 ± 0.03, 0.98 ± 0.03, 1.04 ± 0.03, 2.22 ± 0.03, 2.41 ± 0.03, 2.55 ± 0.03

CC1(F)C=CC1=S < CC(F)=C=CC=S < C#CC(C)(F)C=S < CC1SC=C=C1F < CC1(C=S)C=C1F < CC1=C=CSC1F
0.00, 0.48 ± 0.02, 0.79 ± 0.02, 1.38 ± 0.02, 1.58 ± 0.02, 1.66 ± 0.09

C=C1N=NNC1=N < N#[N+][C-]1CNC1=N < C1NC2=C1N=NN2 < C1NC2N=NN=C12
0.00, 0.80 ± 0.02, 1.57 ± 0.02, 1.89 ± 0.02